Computed reactant, transition state and product (electronic energies, gas phase; ±0.6 kcal/mol)

CC(C)[Si](C)(Br)C[SiH3] → CC(C)[SiH](C)C[SiH2]Br

Reactant (Å):
C 0.11 -0.63 -2.62
C 0.79 -0.11 -1.35
C 2.04 -0.92 -1.03
Si -0.40 -0.02 0.09
C -1.96 0.88 -0.35
Br -0.97 -2.12 0.62
C 0.37 0.75 1.60
Si -0.54 0.48 3.21
H -0.24 -1.65 -2.47
H 0.82 -0.65 -3.45
H -0.74 -0.02 -2.91
H 1.09 0.93 -1.52
H 2.73 -0.91 -1.87
H 1.78 -1.96 -0.83
H 2.58 -0.53 -0.16
H -2.64 0.91 0.50
H -2.47 0.40 -1.18
H -1.73 1.91 -0.65
H 0.45 1.83 1.41
H 1.39 0.38 1.73
H -0.23 -0.85 3.76
H -2.00 0.60 3.01
H -0.14 1.51 4.20

Transition state (Å), 57 kcal/mol above it:
C -0.74 -0.90 -2.14
C 0.41 -0.22 -1.39
C 1.68 -1.05 -1.46
Si -0.09 0.40 0.31
C -0.98 2.01 0.03
Br -0.07 -2.36 1.14
C 0.95 0.51 1.85
Si -0.60 -0.13 2.67
H -0.98 -1.85 -1.67
H -0.45 -1.08 -3.17
H -1.65 -0.29 -2.15
H 0.59 0.75 -1.87
H 1.99 -1.15 -2.50
H 1.52 -2.04 -1.05
H 2.51 -0.59 -0.91
H -1.37 2.43 0.95
H -1.81 1.89 -0.67
H -0.29 2.74 -0.41
H 1.22 1.52 2.14
H 1.78 -0.18 1.88
H -0.75 -1.16 3.69
H -1.43 -0.11 1.29
H -1.34 1.06 3.17

Product (Å), at 4 kcal/mol:
C -0.36 0.10 -2.61
C 0.50 -0.08 -1.35
C 1.00 -1.52 -1.26
Si -0.44 0.42 0.19
C -1.14 2.15 0.03
Br 0.12 -2.88 2.35
C 0.67 0.34 1.70
Si 0.07 -0.77 3.05
H -1.26 -0.52 -2.56
H 0.20 -0.21 -3.50
H -0.67 1.13 -2.75
H 1.36 0.58 -1.43
H 1.58 -1.79 -2.15
H 0.17 -2.22 -1.18
H 1.64 -1.69 -0.39
H -1.65 2.44 0.95
H -1.85 2.22 -0.79
H -0.34 2.87 -0.15
H 0.77 1.35 2.12
H 1.68 0.02 1.41
H 0.92 -0.72 4.26
H -1.57 -0.53 0.37
H -1.32 -0.47 3.42

Changing bonds at start, saddle and product (Å; atoms numbered as listed): Si4-Br6 2.24, 2.88, 3.99; Si8-H22 1.48, 1.61, 3.16; Si4-H22 3.38, 1.74, 1.49; Br6-Si8 3.70, 2.76, 2.22